Computed reactant, transition state and product (electronic energies, gas phase; machine-learned potential, ±0.7 kcal/mol)

C#CC1(C(=C)C=C)OC1=S → C#CC1(C(=C)C=C)SC1=O ([1,3] shift of a group)

Start (Å)
C -2.22 1.50 0.82
C -1.53 0.63 0.36
C -0.71 -0.40 -0.22
C 0.70 -0.10 -0.59
C 1.05 -0.17 -1.88
C 1.63 0.29 0.46
C 1.36 0.28 1.77
O -0.91 -1.78 0.44
C -1.36 -1.58 -0.79
S -2.13 -2.35 -1.96
H -2.83 2.27 1.22
H 2.06 0.07 -2.18
H 0.35 -0.47 -2.64
H 2.62 0.58 0.12
H 0.39 -0.01 2.16
H 2.11 0.58 2.49

Saddle point (Å), 10.5 kcal/mol above the start
C -2.20 1.43 0.91
C -1.49 0.61 0.38
C -0.72 -0.34 -0.30
C 0.69 -0.12 -0.61
C 1.13 -0.47 -1.83
C 1.58 0.52 0.37
C 1.35 0.57 1.69
O -1.11 -2.27 0.45
C -1.35 -1.64 -0.60
S -2.12 -2.01 -2.00
H -2.83 2.15 1.37
H 2.15 -0.27 -2.12
H 0.47 -0.93 -2.55
H 2.50 0.93 -0.03
H 0.46 0.14 2.13
H 2.07 1.02 2.35

Product (Å), -16.9 kcal/mol from the start
C -2.24 1.56 0.61
C -1.58 0.66 0.17
C -0.78 -0.42 -0.36
C 0.63 -0.08 -0.75
C 1.04 -0.16 -2.03
C 1.54 0.33 0.32
C 1.26 0.27 1.63
O -0.94 -2.53 1.06
C -1.07 -1.78 0.14
S -1.72 -1.63 -1.47
H -2.82 2.36 1.01
H 2.06 0.09 -2.29
H 0.38 -0.49 -2.81
H 2.51 0.68 -0.00
H 0.30 -0.08 2.00
H 1.99 0.58 2.36

Changing bonds at start, saddle and product (Å; atoms numbered as listed): C3–O8 1.54, 2.11, 2.54; C3–S10 2.96, 2.76, 1.89


C=C(CN)C(C)C=O → C=C1CN[C@H](O)[C@H]1C

Start (Å)
C -0.86 1.75 -1.08
C -0.19 0.72 -0.56
C 0.68 -0.17 -1.40
N 0.36 -1.57 -1.14
C -0.29 0.37 0.91
C 1.06 0.20 1.58
C -1.14 -0.89 1.09
O -2.26 -1.00 0.67
H -1.47 2.39 -0.47
H -0.80 1.97 -2.14
H 0.58 0.12 -2.45
H 1.73 -0.02 -1.12
H -0.57 -1.79 -1.48
H 1.00 -2.18 -1.62
H -0.86 1.16 1.40
H 0.94 0.03 2.65
H 1.60 -0.65 1.17
H 1.67 1.09 1.45
H -0.66 -1.70 1.67

Saddle point (Å), 32.0 kcal/mol above the start
C -0.37 1.99 -1.13
C -0.07 0.80 -0.63
C 0.53 -0.34 -1.42
N -0.09 -1.53 -0.81
C -0.30 0.31 0.77
C 0.97 0.42 1.62
C -0.72 -1.16 0.58
O -2.00 -1.39 0.23
H -0.81 2.76 -0.51
H -0.18 2.24 -2.16
H 0.31 -0.28 -2.48
H 1.61 -0.38 -1.28
H -1.27 -1.66 -0.92
H 0.48 -2.37 -0.83
H -1.13 0.84 1.24
H 0.80 0.01 2.62
H 1.80 -0.12 1.17
H 1.27 1.46 1.73
H -0.30 -1.82 1.35

Product (Å), -6.2 kcal/mol from the start
C 0.16 2.10 -0.98
C 0.07 0.81 -0.66
C 0.38 -0.35 -1.58
N 0.22 -1.57 -0.77
C -0.35 0.25 0.68
C 0.77 0.36 1.71
C -0.65 -1.21 0.34
O -2.00 -1.27 -0.09
H -0.10 2.87 -0.27
H 0.49 2.42 -1.96
H -0.32 -0.37 -2.41
H 1.39 -0.30 -1.99
H -2.08 -2.09 -0.59
H 1.11 -1.88 -0.40
H -1.25 0.74 1.05
H 0.47 -0.10 2.65
H 1.67 -0.13 1.35
H 1.01 1.41 1.90
H -0.48 -1.88 1.18

Changing bonds at start, saddle and product (Å; atoms numbered as listed): N4–H13 1.01, 1.19, 2.36; N4–C7 2.77, 1.57, 1.45; O8–H13 2.85, 1.38, 0.96


CO[C@@]1(C#CBr)C[C@@]1(C)F → C=C(F)CC(=C=CBr)OC

Start (Å)
C 1.40 1.90 0.20
O 0.01 1.74 0.46
C -0.38 0.41 0.40
C 0.14 -0.44 1.44
C 0.59 -1.16 2.30
Br 1.27 -2.21 3.58
C -1.80 0.21 -0.10
C -0.65 -0.18 -0.97
C -0.33 -1.60 -1.32
F -0.39 0.67 -2.01
H 1.65 1.56 -0.80
H 1.99 1.35 0.93
H 1.61 2.96 0.29
H -2.30 1.13 -0.36
H -2.40 -0.57 0.35
H 0.71 -1.69 -1.59
H -0.95 -1.92 -2.15
H -0.53 -2.25 -0.46

Saddle point (Å), 32.8 kcal/mol above the start
C 1.35 2.16 0.26
O -0.05 1.92 0.28
C -0.40 0.66 0.63
C 0.41 -0.23 1.25
C 0.96 -1.37 1.17
Br 1.49 -2.70 2.35
C -1.72 0.23 0.07
C -1.01 -0.42 -1.05
C -0.48 -1.74 -1.07
F -0.62 0.41 -2.03
H 1.84 1.52 -0.46
H 1.78 1.99 1.25
H 1.47 3.20 -0.02
H -2.36 1.06 -0.22
H -2.24 -0.49 0.70
H 0.46 -1.76 -0.27
H -0.10 -2.03 -2.04
H -1.14 -2.48 -0.63

Product (Å), -17.6 kcal/mol from the start
C 1.34 2.24 0.82
O 0.07 1.80 0.36
C -0.10 0.46 0.38
C 0.81 -0.41 0.77
C 1.65 -1.32 1.16
Br 1.73 -1.93 2.97
C -1.46 0.04 -0.13
C -1.39 -0.53 -1.51
C -1.72 -1.75 -1.89
F -0.92 0.36 -2.40
H 2.13 1.85 0.18
H 1.51 1.91 1.84
H 1.32 3.33 0.77
H -2.09 0.92 -0.13
H -1.89 -0.70 0.54
H 2.37 -1.82 0.54
H -1.62 -2.05 -2.93
H -2.09 -2.46 -1.17

Changing bonds at start, saddle and product (Å; atoms numbered as listed): C3–C8 1.52, 2.09, 2.49; C9–H16 1.09, 1.24, 4.75; C5–H16 3.93, 1.58, 1.08